Computed reactions and their energies (gas phase, no zero-point energy; products apart; ±0.6 kcal/mol)

reactant: COC1(N)O[C@H]2S[C@@H]2O1
product: COC(N)=O.O=CC=S
reaction energy: -88.0 kcal/mol